Lowest calculated barriers found (gas phase, no zero-point energy; from a machine-learned potential)

reaction, barrier, reaction energy (kcal/mol)
CC[C@@](C)(OC)[C@@]1(Br)CO1 -> CCC(C)(OC)C(=O)CBr | 45.3 ± 0.8 | -23.7 ± 0.7
CC[C@@](C)(OC)[C@@]1(Br)CO1 -> CC[C@@](C)(OC)[C@H](Br)C=O | 57.8 ± 2.1 | -18.9 ± 0.7